Lowest calculated barriers found (gas phase, no zero-point energy; reactants and products apart; from a machine-learned potential, ±0.6 kcal/mol)

CCC(C)=C=NCN

| product | barrier (kcal/mol) | reaction energy (kcal/mol) | kind |
|---|---|---|---|
| C=N.CCC(C)C#N | 28.7 | -5.9 |  |
| CCC(C)(C#N)CN | 42.9 | -28.8 | [1,3] shift of a group |

---

C/C=C/NBO.CC(N)SCP

| product | barrier (kcal/mol) | reaction energy (kcal/mol) | kind |
|---|---|---|---|
| C/C=C/NB(O)NC(C)SCP.[H][H] | 48.2 | -12.9 |  |